Computed reactant, transition state and product (gas phase, no zero-point energy; ±0.6 kcal/mol)

CO/C=C(/C)C(S)=C=S → CO/C=C(/C)C1SC1=S

Start (Å)
C 1.387 -2.398 0.605
O 0.986 -1.049 0.779
C -0.247 -0.779 0.277
C -0.611 0.430 -0.176
C -2.046 0.691 -0.532
C 0.334 1.546 -0.310
S 2.020 1.382 -0.848
C -0.050 2.807 -0.208
S -0.505 4.290 -0.102
H 2.309 -2.526 1.161
H 0.629 -3.079 0.999
H 1.558 -2.616 -0.449
H -0.957 -1.600 0.306
H -2.640 -0.215 -0.430
H -2.479 1.452 0.121
H -2.131 1.056 -1.556
H 2.494 0.787 0.253

Saddle point (Å), 43.7 kcal/mol above the start
C 1.522 -2.196 0.777
O 0.893 -0.954 1.068
C -0.313 -0.809 0.461
C -0.653 0.330 -0.149
C -2.003 0.563 -0.747
C 0.372 1.388 -0.303
S 1.758 1.211 -1.553
C 0.119 2.683 -0.016
S -0.132 4.167 0.301
H 2.403 -2.255 1.407
H 0.853 -3.028 1.005
H 1.813 -2.233 -0.272
H -0.985 -1.661 0.512
H -2.629 -0.323 -0.647
H -2.514 1.395 -0.261
H -1.910 0.807 -1.806
H 1.455 1.095 0.113

Product (Å), -6.9 kcal/mol from the start
C 1.147 -2.475 1.299
O 0.997 -1.107 0.952
C -0.146 -0.837 0.273
C -0.367 0.340 -0.328
C -1.660 0.618 -1.031
C 0.669 1.381 -0.265
S 1.185 2.251 -1.875
C 0.353 2.792 -0.474
S -0.376 4.064 0.176
H 2.041 -2.546 1.909
H 0.287 -2.825 1.872
H 1.264 -3.090 0.406
H -0.893 -1.624 0.263
H -2.286 -0.272 -1.045
H -2.210 1.420 -0.538
H -1.482 0.928 -2.061
H 1.524 1.161 0.360

Bond lengths, start to saddle to product (Å; atoms in order): S7-H17 1.34, 1.70, 2.51; C6-H17 2.36, 1.20, 1.08; S7-C8 2.59, 2.69, 1.72